Substituent effects on [R]C(=S)COC(F)(F)F ([1,3] hydrogen shift), computed (gas phase, no zero-point energy; closed-shell steps only; lowest routes found; from a machine-learned potential, ±3 kJ/mol)

R = methylsulfonyl: CS(=O)(=O)C(=S)COC(F)(F)F → CS(=O)(=O)/C(S)=C\OC(F)(F)F

| R | barrier relative to R = H (kJ/mol) | reaction energy (kJ/mol) |
|---|---|---|
| methyl | 9 | 12 |
| fluoromethyl | 12 | 0 |
| isopropyl | 2 | 11 |
| H | 0 | -1 |
| methylsulfonyl | 32 | 5 |
| ethynyl | 6 | 2 |
(R = H: 226 kJ/mol)